[1,3] hydrogen shift: 10 computed examples (electronic energies, gas phase; closed-shell steps only; machine-learned potential)

barrier, reaction energy in kcal/mol
C=C=C=N/N=C(\C#N)NCN → C=C=C=N[N-]/C(C#N)=N\C[NH3+]: 43.0 ± 0.8, 25.2 ± 0.8
[OH+]=C/C=C/CF → O=CC[CH+]CF: 49.8 ± 0.4, 28.6 ± 0.4
CS(=O)CPc1ccc(N)cc1 → [CH2-][S+](O)CPc1ccc(N)cc1: 51.6 ± 0.8, 29.6 ± 0.8
C=CCCPC(=O)O → C=CCCP=C(O)O: 55.9 ± 0.6, 20.6 ± 0.6
C=C(N)N(C)/C=N/C → C=C([NH-])[NH+](C)/C=N/C: 61.3 ± 0.6, 45.2 ± 0.6
NC(=O)CP → N/C(O)=C\P: 62.4 ± 0.4, 18.3 ± 0.3
CC(=O)CP → C=C(O)CP: 68.1 ± 0.4, 11.9 ± 0.3
N#CCPCC(=O)O → N#CCPC=C(O)O: 70.0 ± 0.6, 20.0 ± 0.6
CPc1ccccc1 → C/P=C1/C=CC=CC1: 76.7 ± 0.6, 26.5 ± 0.6
C=CCPC → C/C=C\PC: 82.2 ± 0.4, -0.5 ± 0.3